Calculated reactions (gas phase, electronic energies; relative to separate molecules; closed-shell steps only; from a machine-learned potential)

{
 "reactant": "C=NC(=C)N=C.COC(=O)Br",
 "reactions_kcal_mol": [
  {
   "product": "C=N/C(CC(=O)OC)=N/CBr",
   "barrier": 33.3,
   "error": 0.8
  },
  {
   "product": "C=NC1=NCC(Br)(OC)OC1",
   "barrier": 38.8,
   "error": 0.8,
   "type": "[4+2] cycloaddition"
  },
  {
   "product": "C=N/C(CC)=N/CBr.O=C=O",
   "barrier": 64.3,
   "error": 0.8
  }
 ]
}


{
 "reactant": "COc1cccc([O-])c1",
 "reactions_kcal_mol": [
  {
   "product": "COc1[c-]c(O)ccc1",
   "barrier": 52.1,
   "error": 0.4,
   "type": "[1,3] hydrogen shift"
  },
  {
   "product": "COc1cc[c-]c(O)c1",
   "barrier": 58.3,
   "error": 0.4,
   "type": "[1,3] hydrogen shift"
  },
  {
   "product": "[CH2-]Oc1cccc(O)c1",
   "barrier": 95.3,
   "error": 0.5,
   "type": "hydrogen shift"
  },
  {
   "product": "COc1c[c-]cc(O)c1",
   "barrier": 143.4,
   "error": 0.5,
   "type": "[1,4] hydrogen shift"
  }
 ]
}


{
 "reactant": "CN(C)c1cccc([O-])c1",
 "reactions_kcal_mol": [
  {
   "product": "CN(C)c1[c-]c(O)ccc1",
   "barrier": 55.1,
   "error": 0.7,
   "type": "[1,3] hydrogen shift"
  },
  {
   "product": "CN(C)c1cc[c-]c(O)c1",
   "barrier": 58.1,
   "error": 0.7,
   "type": "[1,3] hydrogen shift"
  }
 ]
}


{
 "reactant": "[O-]c1cccc(C2CCC2)c1",
 "reactions_kcal_mol": [
  {
   "product": "Oc1[c-]c(C2CCC2)ccc1",
   "barrier": 54.7,
   "error": 0.4,
   "type": "[1,3] hydrogen shift"
  },
  {
   "product": "Oc1cccc(C2[CH-]CC2)c1",
   "barrier": 92.6,
   "error": 0.5,
   "type": "hydrogen shift"
  },
  {
   "product": "Oc1c[c-]cc(C2CCC2)c1",
   "barrier": 145.6,
   "error": 0.5,
   "type": "[1,4] hydrogen shift"
  }
 ]
}